Loss of carbon dioxide: 5 computed examples (electronic energies, gas phase; products apart; closed-shell steps only; ±0.6 kcal/mol)

barrier, reaction energy in kcal/mol
CSC(S)=C=CC(=O)O>>C#CC(S)SC.O=C=O  49.9  2.1
CCC(=N)[C@H]1C(=O)ON2C[C@H]12>>C=N/C=C/C(=N)CC.O=C=O  51.3  -42.4
CSC(S)=C=CC(=O)O>>C=C=C(S)SC.O=C=O  68.1  -3.5
O=C(O)C1=NC2=CC2C1>>C1=NC2=CC2C1.O=C=O  75.7  -3.5
CC(C)(P)C(=O)O>>CC(C)P.O=C=O  76.1  -3.7